Calculated reactions and barriers (gas phase, no zero-point energy; products apart; closed-shell steps only; machine-learned potential, ±3 kJ/mol)

reactant: C/C(C#CP)=[C:2](/[O:1]C)[CH3:3]
product: CC(C#CP)=[C:2]=[CH2:3].C[OH:1]
bonds: broken O1–C2, C3–H4; formed O1–H4
reaction energy: +136 kJ/mol
barrier: 319 kJ/mol